[R]C(C=C)OCC=C: calculated barriers against R (gas phase, electronic energies; lowest routes found; ±0.019 eV)

R = fluoro: C=CCOC(F)C=C → FC1CCCC=CO1

R,barrier relative to R = H / eV,reaction energy / eV
allyl,-0.05,-1.04
chloromethyl,-0.04,-1.01
hydroxy,-0.04,-0.96
isopropenyl,-0.03,-0.97
fluoro,-0.03,-0.92
carboxy,-0.02,-0.98
methyl,-0.01,-0.99
H,0.00,-1.02
mercapto,+0.04,-0.91
carboxymethyl,+0.05,-1.00
methylthio,+0.05,-0.93
trimethylsilyl,+0.09,-0.91
oxiranyl,+0.10,-0.99
acetamido,+0.14,-0.91
(R = H: 2.01 eV)